Computed reactions and their energies (gas phase, electronic energies; relative to separate molecules; machine-learned potential, ±0.04 eV)

Reactions of C=C=C(C)N=C.CNCC(=S)Cl

| product | reaction energy (eV) |
|---|---|
| C=C1SC(Cl)(CNC)CN=C1C | -2.52 |
| C=CC(C)(N=C)S/C(Cl)=C\NC | -1.44 |